Calculated reactions, lowest barriers found (electronic energies, gas phase; reactants and products apart; closed-shell steps only; from a machine-learned potential)

**C=C(CO)C(C)C(C)C**
  C/C=C(/C)CO.C=CC   barrier 2.56 ± 0.02 eV; ΔE +0.98 ± 0.02 eV  (loss of propene)
  CC(C)[C@@H](C)[C@]1(C)CO1   barrier 2.85 ± 0.02 eV; ΔE +0.25 ± 0.02 eV
  CC(C)[C@@H](C)[C@@H](C)C=O   barrier 2.87 ± 0.02 eV; ΔE -0.49 ± 0.02 eV
  C[C@@H]1[C@H](CO)CC[C@@H]1C   barrier 4.64 ± 0.02 eV; ΔE -0.65 ± 0.02 eV
  C=CC(=C)CO.CCC   barrier 4.94 ± 0.02 eV; ΔE +0.90 ± 0.02 eV

**C=CN=C=O.NC1(O)CNC1**
  C/C=N\C(=O)OC1(N)CNC1   barrier 1.65 ± 0.03 eV; ΔE -0.85 ± 0.03 eV  (addition)
  NC1(O)CN(C/C=N\C=O)C1   barrier 2.12 ± 0.03 eV; ΔE -0.13 ± 0.03 eV  (addition)
  O=C=NCCNC1(O)CNC1   barrier 2.28 ± 0.03 eV; ΔE -0.72 ± 0.03 eV  (addition)

**N=CSC1=CN1.OCS**
  NC(SCO)SC1=CN1   barrier 1.22 ± 0.03 eV; ΔE -0.95 ± 0.03 eV  (addition)

**COC(F)(C=N)CC=O**
  CO[C@@]1(F)C=N[C@@H](O)C1   barrier 1.81 ± 0.03 eV; ΔE -0.41 ± 0.03 eV
  CO[C@@]1(F)C=CO[C@H]1N   barrier 1.85 ± 0.03 eV; ΔE -0.19 ± 0.03 eV
  C=O.N/C=C(/F)CC=O   barrier 2.50 ± 0.03 eV; ΔE +0.84 ± 0.03 eV  (loss of formaldehyde)
  COC(=C=N)CC=O.F   barrier 2.60 ± 0.03 eV; ΔE +1.31 ± 0.03 eV  (loss of hydrogen fluoride)
  N[C@@H]1CO[C@]1(F)CC=O   barrier 2.80 ± 0.09 eV; ΔE -0.09 ± 0.03 eV
  CO.N=C/C(F)=C/C=O   barrier 2.94 ± 0.03 eV; ΔE +1.00 ± 0.03 eV  (loss of methanol)
  CF.N=CC(=O)CC=O   barrier 3.34 ± 0.03 eV; ΔE +0.44 ± 0.03 eV  (loss of fluoromethane)
  N=C[C@@]1(F)C[C@@H](O)CO1   barrier 3.62 ± 0.03 eV; ΔE -0.48 ± 0.03 eV

**CC[C@@H]1CC=N[C@@H]1C**
  C/C=N/C/C=C/CC   barrier 3.81 ± 0.02 eV; ΔE +0.83 ± 0.02 eV
  C=C/N=C(/C)CCC   barrier 3.93 ± 0.02 eV; ΔE +0.67 ± 0.02 eV
  C=C/N=C\CCCC   barrier 4.60 ± 0.02 eV; ΔE +0.91 ± 0.02 eV

**O/C(S)=N/C(O)S**
  O/C=N/C(O)=S.S   barrier 0.81 ± 0.02 eV; ΔE +0.19 ± 0.02 eV  (loss of hydrogen sulfide)
  O.OC(=S)/N=C/S   barrier 0.90 ± 0.02 eV; ΔE +0.28 ± 0.02 eV  (loss of water)
  O.OC(=S)/N=C\S   barrier 0.97 ± 0.02 eV; ΔE +0.23 ± 0.02 eV  (loss of water)
  O/C=N\C(O)=S.S   barrier 1.03 ± 0.02 eV; ΔE 0.00 ± 0.02 eV  (loss of hydrogen sulfide)
  O=C(S)NC(O)S   barrier 1.51 ± 0.02 eV; ΔE -0.59 ± 0.02 eV  ([1,3] hydrogen shift)
  O=C/N=C(/O)S.S   barrier 1.72 ± 0.02 eV; ΔE +0.12 ± 0.02 eV  (loss of hydrogen sulfide)

**C=C(P)C/C(F)=C/S**
  C[C@@]1(P)C[C@]1(F)C=S   barrier 1.97 ± 0.03 eV; ΔE +0.34 ± 0.02 eV
  C=C([PH-])CC(F)C=[SH+]   barrier 2.06 ± 0.09 eV; ΔE +1.73 ± 0.09 eV  ([1,4] hydrogen shift)
  F/C(=C\S)CC1CP1   barrier 2.40 ± 0.09 eV; ΔE -0.14 ± 0.02 eV
  C=C(F)CS.C=C=P   barrier 2.48 ± 0.03 eV; ΔE +1.42 ± 0.02 eV
  F[C@@]12C[C@]1(P)C[C@@H]2S   barrier 2.52 ± 0.02 eV; ΔE +0.54 ± 0.02 eV
  C=C(P)C=C=CS.F   barrier 3.11 ± 0.02 eV; ΔE +1.01 ± 0.03 eV  (loss of hydrogen fluoride)

**CPCSC/N=C/C(C)C**
  C=NCC(C)C.CPC=S   barrier 1.86 ± 0.03 eV; ΔE +1.07 ± 0.03 eV
  CPCSCNC=C(C)C   barrier 3.26 ± 0.03 eV; ΔE +0.17 ± 0.03 eV  ([1,3] hydrogen shift)